Calculated relative energies of isomers, kcal/mol (gas phase, electronic energies; best shapes found; from a machine-learned potential)

isomer,energy
CC#CCCNCC,0.0
CCNC(C)=C1CC1,0.9 ± 0.6
C=C=C(C)CNCC,1.5 ± 0.6

---

isomer,energy
Cc1coc(CS)c1,0.0
CC(C=O)/C=C1\CS1,26.5 ± 0.6
CC=C=C(C=O)CS,27.5 ± 0.6
C=C=C(S)C(C)C=O,33.3 ± 0.6
CC(C#CCS)C=O,34.8 ± 0.6
C[C@@H]1C(=C=CS)[C@@H]1O,60.9 ± 0.6
CC1=C=C(CS)OC1,61.7 ± 0.6

---

isomer,energy
CN/C(=C/CCC=N)CCl,0.0
CN/C(=C\CCC=N)CCl,1.5 ± 0.7
C=CNC(C=C)(CCl)NC,9.6 ± 0.7
C=C[C@@]1(CCl)N[C@@H](C)N1C,14.3 ± 0.7
C=C[N-]C(C=C)(CCl)[NH2+]C,51.0 ± 0.7

---

isomer,energy
C/C=C/C(C)C(=S)CC,0.0
CC[C@@]12S[C@@H](C)[C@@H]1[C@H]2C,7.6 ± 0.6
C/C=C1/[C@H]([C@H](C)S)[C@H]1C,18.1 ± 0.6
CCC1=C(C)[C@H]1[C@H](C)S,28.4 ± 0.6

---

isomer,energy
CC(=O)C(C)(Br)C1=CN=C[SiH2]1,0.0
C[C@@]1(Br)/C2=C/N=C\[SiH2]OC[C@@H]21,8.6 ± 0.8
C[C@@](Br)(C1=CN=C[SiH2]1)[C@H]1CO1,27.3 ± 0.8

---

isomer,energy
C=C1NNC1Cl,0.0
C[C@@]12NN1[C@H]2Cl,15.2 ± 0.5
Cl[C@@]12C[C@@H]1NN2,22.5 ± 0.4

---

isomer,energy
CCC[SiH2]SCC,0.0
CCCSCC[SiH3],24.0 ± 0.5
CCSC([SiH3])CC,24.5 ± 0.5

---

isomer,energy
C=C(C)C(C)=C=C=C=O,0.0
C=C(C)C(=C)C1=CC1=O,4.2 ± 0.4
CC1=C(C)C2=C(C1)C2=O,5.9 ± 0.4
CC1=C(C)CC(=O)C#C1,8.7 ± 0.4
CC(C)=C1CC1=C=C=O,21.5 ± 0.4

---

isomer,energy
C=NC(CCl)C(N)=O,0.0
C/N=C(/CCl)C(=N)O,14.9 ± 0.6
C=N/C(CCl)=C(\N)O,17.8 ± 0.6
NC1(O)CN=C1CCl,30.1 ± 0.6
C=N/C(CCl)=C(\[NH3+])[O-],30.5 ± 0.6

---

isomer,energy
C=CC(=O)/C(C)=C/C,0.0
C=CC(=O)/C(C)=C\C,2.3 ± 0.3
C=C1/C(=C\C)OC1C,19.9 ± 0.3
C=CC1=C(C)C(C)O1,20.9 ± 0.3
C[C@@H]1OC2=CC[C@]21C,61.2 ± 0.3